[1,4] hydrogen shift, calculated (electronic energies, gas phase; closed-shell steps only)

barrier, reaction energy in kcal/mol
ON1/C(=C(/F)Cl)CP1Br>>[O-][N+]1=C(C(F)Cl)CP1Br  40.5 ± 0.6  -5.7 ± 0.6
CO/C=C(\C)Br>>C=[O+][CH-]C(C)Br  83.4 ± 2.0  44.8 ± 0.5
[O-]/[O+]=C\CF>>OO/C=C\F  26.0 ± 0.4  -23.9 ± 0.4
CSC1=CCCC1CO>>[CH2-]/[S+]=C1\CCCC1CO  60.0 ± 0.6  37.0 ± 0.6
C/C=C1/NCNC1=O>>CCc1[nH]c[nH+]c1[O-]  73.4 ± 0.6  4.6 ± 0.6
[O-]/[O+]=C\CCO>>OC/C=C\OO  21.7 ± 0.2  -16.6 ± 0.2